Calculated reactions, lowest barriers found (gas phase, no zero-point energy; from a machine-learned potential, ±0.02 eV)

Start: C=C1O[C@@H]2CC[C@H]1N2
  C=C(O)C1CCC=N1   energy change +0.01 eV, barrier 1.63 eV
  CC(=O)C1CCC=N1   energy change -0.47 eV, barrier 1.75 eV
  N=CCCC1CC1=O   energy change +1.28 eV, barrier 2.34 eV